Lowest calculated barriers found (electronic energies, gas phase; reactants and products apart; from a machine-learned potential)

reaction, barrier, reaction energy (kJ/mol)
C=C=CC(=S)CON=C>>C#C/C=C(\S)CON=C,133 ± 3,7 ± 3
C=C=CC(=S)CON=C>>C=C=CC(=C)SCN=O,140 ± 3,42 ± 3
C=C=CC(=S)CON=C>>C=C1C=C2CON1CS2,180 ± 3,95 ± 3
C=C=CC(=S)CON=C>>C=C=C/C(S)=C\ON=C,223 ± 3,8 ± 3
C=C=CC(=S)CON=C>>C=C=CC(=S)C=O.C=N,248 ± 3,-73 ± 3
C=N[C@@]12N=C[C@@H]1OC2=O>>C=Nc1nccoc1=O,145 ± 9,-153 ± 3
C=N[C@@]12N=C[C@@H]1OC2=O>>O=C1OC2C=NCN=C12,154 ± 9,-99 ± 3
C=N[C@@]12N=C[C@@H]1OC2=O>>C=NC(=C=O)/N=C\C=O,163 ± 3,-3 ± 3
C=N[C@@]12N=C[C@@H]1OC2=O>>C=NC1=CC=N1.O=C=O,215 ± 3,15 ± 3
C=N[C@@]12N=C[C@@H]1OC2=O>>O=C1CN=C2N=CC2O1,240 ± 4,-72 ± 3
C=C(O)C[SiH3].c1cocn1>>O=C(C[SiH3])CC1NC=CO1,92 ± 3,-37 ± 3
C=C(O)C[SiH3].c1cocn1>>O=C(C[SiH3])CC1COC=N1,145 ± 3,-98 ± 3
C=C(O)C[SiH3].c1cocn1>>C=C(O)C[SiH2]C1C=NCO1,160 ± 3,-24 ± 3
C=C(O)C[SiH3].c1cocn1>>C=C(O)C[SiH2]C1N=CCO1,173 ± 3,-32 ± 3
C=C(O)C[SiH3].c1cocn1>>C=C(O)C[SiH2]C1COC=N1,286 ± 3,-64 ± 3